Calculated relative energies of isomers, kcal/mol (gas phase, electronic energies; best shapes found; ±0.8 kcal/mol)

isomer,energy
CC[C@H]1OC[C@](O)(S)[C@]1(C)Br,0.0
CC[C@@H](OC)[C@@](C)(Br)C(=O)S,2.0
CC[C@@H](OC)[C@@](C)(Br)C(O)=S,7.2